Loss of methanol: 6 computed examples (electronic energies, gas phase; products apart; closed-shell steps only; ±0.7 kcal/mol)

(barrier, reaction energy; kcal/mol)
- COCNC(=O)NC=O → C=NC(=O)NC=O.CO: 62, 34
- COCNC(=O)NOC(F)(F)F → C=NC(=O)NOC(F)(F)F.CO: 54, 26
- COC(CS)C(C)=C=N → C/C(C#N)=C\CS.CO: 48, -10
- COC(=O)NC(=O)NCN → CO.NCNC(=O)N=C=O: 63, 31
- C/N=C(\OC)C(=O)CO → C/N=C1\OCC1=O.CO: 62, 26
- CCCNC(OC)=C1CC1 → CCCN=C=C1CC1.CO: 61, 25